Computed reactions, easiest found (gas phase, electronic energies; reactants and products apart; closed-shell steps only; machine-learned potential)

Reactions of CO[C@@H]1C[C@@H]2O[C@@H]2[C@@]1(F)CCl
1. CO[C@@H]1CCC(=O)[C@@]1(F)CCl; activation energy 242 ± 9 kJ/mol   reaction energy -106 ± 3 kJ/mol
2. CO[C@@H]1CC(=O)C[C@@]1(F)CCl; activation energy 257 ± 9 kJ/mol   reaction energy -129 ± 3 kJ/mol

Reactions of CC1(C)CCCSC1(C)C
1. CC(C)C(C)(C)CCC=S; activation energy 318 ± 9 kJ/mol   reaction energy 87 ± 3 kJ/mol
2. C=C(C)C(C)(C)CCCS; activation energy 323 ± 3 kJ/mol   reaction energy 87 ± 3 kJ/mol
3. C=CCC(C)(C)C(C)(C)S; activation energy 347 ± 9 kJ/mol   reaction energy 95 ± 3 kJ/mol
4. C.C=C1SCCCC1(C)C; activation energy 357 ± 9 kJ/mol   reaction energy 77 ± 3 kJ/mol
5. C=C(C)CCCSC(C)C; activation energy 433 ± 3 kJ/mol   reaction energy 82 ± 3 kJ/mol

Reactions of NSCCN1NO1.O=C1COOC1
1. OC1(NSCCN2NO2)COOC1; activation energy 143 ± 4 kJ/mol   reaction energy -49 ± 4 kJ/mol

Reactions of CC/C(N)=C(/C)F
1. C=C=C(N)CC.F; activation energy 301 ± 2 kJ/mol   reaction energy 112 ± 2 kJ/mol
2. CC[C@@H]1N[C@@]1(C)F; activation energy 325 ± 2 kJ/mol   reaction energy 38 ± 2 kJ/mol
3. C/C=C(/[NH3+])[C-](C)F; activation energy 329 ± 2 kJ/mol   reaction energy 271 ± 2 kJ/mol

Reactions of N#CPCl.NC1=C(F)CC1
1. N[C@@]1(N=C=PCl)CC[C@H]1F; activation energy 63 ± 3 kJ/mol   reaction energy -46 ± 3 kJ/mol
2. N=C1CCC1(F)C(=N)PCl; activation energy 104 ± 3 kJ/mol   reaction energy -69 ± 3 kJ/mol
3. N=C(PCl)C1(F)CC=C1N; activation energy 121 ± 3 kJ/mol   reaction energy -53 ± 3 kJ/mol
4. N=C(PCl)C1(N)CC=C1F; activation energy 159 ± 3 kJ/mol   reaction energy -35 ± 3 kJ/mol

Reactions of C[C@@]12[C@@H]([C@@H]1Cl)[C@]2(C)F
1. C/C(F)=C\C(C)=C\Cl; activation energy 220 ± 2 kJ/mol   reaction energy -91 ± 2 kJ/mol